Substituent effects on [R]C=NC with cyanomethanide (hydrogen transfer between molecules), computed (electronic energies, gas phase; relative to the pair in contact; products in contact; lowest routes found; machine-learned potential, ±2 kJ/mol)

R = 4-pyridyl: C/N=C/c1ccncc1.[CH2-]C#N → CC#N.CN=C=C1C=C[N-]C=C1

| R | barrier (kJ/mol) | reaction energy (kJ/mol) |
|---|---|---|
| 4-pyridyl | 37 | +9 |
| cyano | 38 | -6 |
| ethynyl | 56 | +24 |
| chloromethyl | 75 | +44 |
| propargyl | 82 | +55 |